Isomers, calculated energies in eV (gas phase, electronic energies; best shapes found; from a machine-learned potential)

C=C(COC)C1=C(O)C(O)P1 < C=C(COC)C(=P)/C(O)=C/O < C=C(COC)C(=P)C(O)C=O < COC/C(C)=C1/P2[C@@H](O)[C@]12O < C=C(COC)C(=P)/C(O)=C\O
0.00, 0.26 ± 0.03, 0.29 ± 0.03, 0.50 ± 0.03, 0.62 ± 0.03

COC(O)CCO < COCC(O)CO < COC(CO)CO
0.00, 0.30 ± 0.01, 0.46 ± 0.01

CC1(F)CC=C1O[SiH3] < C[C@@]1(F)C[C@H]([SiH3])C1=O < CC1(F)CC([SiH3])=C1O < CC(F)(C=O)CC=[SiH2]
0.00, 0.38 ± 0.02, 0.78 ± 0.02, 1.32 ± 0.02

C=NC(=C=O)C=O < C=NC1=COC1=O < O=C1OC2CN=C12
0.00, 0.47 ± 0.02, 1.75 ± 0.02

C=C/C(=N\C)NCN(C)O < C=C/C(=N\CN(C)O)NC < C=CC1(NC)NCN(C)O1 < C=N/C(=C\C)NCN(C)O
0.00, 0.03 ± 0.03, 0.04 ± 0.03, 0.35 ± 0.03

CC1C(CO)=NSCN1C#N < CC1C2=NSCN1C(=N)OC2 < C=NC(=N)OC/C(=C\C)N=S
0.00, 0.30 ± 0.03, 1.41 ± 0.09